Computed reactions and their energies (electronic energies, gas phase; relative to separate molecules; products apart, ions in contact; closed-shell steps only; from a machine-learned potential)

From C=C(F)C(C)C.C=C(N)C(=O)F

| product | reaction energy (kcal/mol) |
|---|---|
| CC(C)=C(F)CC(C)(N)C(=O)F | -20 ± 1 |

---

From C=CCC(C)C(C)=S

| product | reaction energy (kcal/mol) |
|---|---|
| C=CCS/C(C)=C/C | 4 ± 1 |
| C=CCS/C(C)=C\C | 4 ± 1 |
| C=C1S[C@H](C)C[C@H]1C | -18 ± 1 |
| C=C1SCCCC1C | -16 ± 1 |
| CC1=C(C)SC(C)C1 | -21 ± 1 |
| C=CC.C=CC(C)=S | 21 ± 1 |
| CC1=C(C)SCCC1 | -19 ± 1 |

---

From CCC#CC(C)(C)C(C)CC

| product | reaction energy (kcal/mol) |
|---|---|
| C.C/C=C/C(C)(C)C#CCC | 19 ± 1 |
| C/C=C/C.CCC#CC(C)C | 21 ± 1 |
| CC/C=C1\C(C)(C)C1(C)CC | 4 ± 1 |
| CCC(C)C(C)(C)C=C1CC1 | 9 ± 1 |
| C#CC(C)(C)C(C)CC.C=C | 30 ± 1 |

---

From CN1[C@H]2[C@@H](CC=O)[C@]21C

| product | reaction energy (kcal/mol) |
|---|---|
| C/N=C/C(C)=C/CC=O | -46 ± 1 |
| C=N[C@@]1(C)C[C@H]1CC=O | -34 ± 1 |

---

From C#CC(N)=C=S.CC1C(N)=C1P

| product | reaction energy (kcal/mol) |
|---|---|
| C#C/C(N)=C(/[S-])[PH2]=C1C(=[NH2+])C1C | -33 ± 1 |
| C[C@H]1C(=P)[C@]1(N)/C=C/C(N)=C=S | -51 ± 1 |
| C=C(C(N)=C=S)[C@]1(P)C(=N)[C@H]1C | -52 ± 1 |

---

From C=C[C@]1(C)C[C@@H]2CP2C1

| product | reaction energy (kcal/mol) |
|---|---|
| C#P1CCC(C)(C=C)C1 | 50 ± 1 |
| C[C@@H]1[C@H]2[C@H]3C[C@]1(C)CP23 | -25 ± 1 |
| C[C@@]12CC[C@H]3[C@@H](C1)P3C2 | -23 ± 1 |

---

From C#CCNC=S.N=CCONO

| product | reaction energy (kcal/mol) |
|---|---|
| C#CCN(C=N)C=S.CONO | -2 ± 1 |

---

From CC#CC1=COC(C)C1(C)C

| product | reaction energy (kcal/mol) |
|---|---|
| C=CC(C)(C)/C(C#CC)=C\O | 16 ± 1 |
| C=CC(C)(C)C(C#CC)C=O | 13 ± 1 |

---

From N#CC1NC(=S)CO1

| product | reaction energy (kcal/mol) |
|---|---|
| N#CC1N=C(S)CO1 | 5 ± 1 |
| N=C1COC=C=NS1 | 55 ± 1 |
| N#CC1NC(S)=CO1 | 16 ± 1 |
| N#C[C-]1[NH+]=C(S)CO1 | 42 ± 1 |
| N#C/C=N\C(=S)CO | 18 ± 1 |
| N#C/C=N/C(=S)CO | 15 ± 1 |
| C=C(S)NC(=O)C#N | 0 ± 1 |

---

From C#CC1=CC(=O)C=CC1([O-])OC

| product | reaction energy (kcal/mol) |
|---|---|
| C#CC1(OC)C=C([O-])C=CC1=O | 4 ± 1 |
| [CH-]=C(OC)C1=CC(=O)C=CC1=O | 9 ± 2 |
| COC=C=C1C=C([O-])C=CC1=O | -15 ± 1 |
| CO.[C-]#CC1=CC(=O)C=CC1=O | 4 ± 1 |

---

From CC(CO)C(=C=O)CBr

| product | reaction energy (kcal/mol) |
|---|---|
| CC1COC(O)=C1CBr | -11 ± 1 |
| C[C@H]1COC(=O)[C@@H]1CBr | -32 ± 1 |
| C[C@H]1COC(=O)[C@H]1CBr | -30 ± 1 |
| C/C=C(/C=O)CBr.C=O | 16 ± 1 |
| C=C(C)C(=C=O)CBr.O | 8 ± 1 |
| C=CCO.OC#CCBr | 60 ± 1 |
| CC(=O)/C(=C\CO)CBr | -5 ± 1 |
| C=O.CCC(=C=O)CBr | 21 ± 1 |

---

From C=C(Cl)[C-]1C2O[S+]12.C=C1OSC1=C

| product | reaction energy (kcal/mol) |
|---|---|
| C=C1SO[C@]12CCC(Cl)=C1SO[C@@H]12 | -40 ± 1 |
| C=C1OS[C@]12CCC(Cl)=C1SO[C@@H]12 | -40 ± 1 |